Computed activation energies (gas phase, no zero-point energy; relative to the pair in contact)

product, barrier (eV)

# CO.[C-]#C
C#C.[CH2-]O	2.11 ± 0.01  (hydrogen transfer between molecules)
[CH-]=CCO	2.54 ± 0.01  (addition)
C#CC.[OH-]	3.52 ± 0.01  (substitution at carbon)
C/[C-]=C\O	3.64 ± 0.09